Calculated reactions, lowest barriers found (gas phase, electronic energies; reactants and products apart; closed-shell steps only; machine-learned potential)

OCC1OCC=C1CF
1. C=O.FCC1=COCC1; activation energy 52.9 ± 0.7 kcal/mol, reaction energy 19.3 ± 0.6 kcal/mol  (loss of formaldehyde)
2. O=CC/C(=C\CO)CF; activation energy 69.9 ± 0.6 kcal/mol, reaction energy 0.1 ± 0.6 kcal/mol
3. O/C=C/C(=C\CO)CF; activation energy 72.5 ± 0.6 kcal/mol, reaction energy 7.4 ± 0.6 kcal/mol
4. FC[C@]12CCO[C@H]1CO2; activation energy 72.7 ± 0.6 kcal/mol, reaction energy 5.1 ± 0.6 kcal/mol
5. CO.FCc1ccoc1; activation energy 74.4 ± 0.6 kcal/mol, reaction energy 8.4 ± 0.6 kcal/mol  (loss of methanol)

---

CC(C)CSN.O/C=C/C1CC1
1. C[C@H](CSN)C[C@@H](O)CC1CC1; activation energy 94.0 ± 0.8 kcal/mol, reaction energy -21.8 ± 0.8 kcal/mol  (addition)

---

BNC=C=C(CN)SC(C)F
1. BN/C=C/C(=S)CN.C=CF; activation energy 45.6 ± 0.8 kcal/mol, reaction energy 5.2 ± 0.8 kcal/mol
2. BNCC#CSC(C)F.C=N; activation energy 54.9 ± 0.8 kcal/mol, reaction energy 27.8 ± 0.8 kcal/mol
3. B/N=C\C#CCN.CC(F)S; activation energy 65.7 ± 0.8 kcal/mol, reaction energy 30.5 ± 0.8 kcal/mol
4. BN=C/C=C(/CN)SC(C)F; activation energy 66.6 ± 0.8 kcal/mol, reaction energy -8.8 ± 0.8 kcal/mol  ([1,3] hydrogen shift)
5. BNC=C=CCN.CC(F)=S; activation energy 70.1 ± 0.8 kcal/mol, reaction energy 15.8 ± 0.8 kcal/mol
6. BN[C@H]1C=C(S[C@@H](C)F)CN1; activation energy 73.4 ± 0.8 kcal/mol, reaction energy -25.8 ± 0.8 kcal/mol

---

CC1(O)CC=N1
1. C=C/N=C(\C)O; activation energy 25.8 ± 0.4 kcal/mol, reaction energy -15.9 ± 0.4 kcal/mol  (ring opening)
2. C=C/N=C(/C)O; activation energy 37.8 ± 0.4 kcal/mol, reaction energy -15.1 ± 0.4 kcal/mol  (ring opening)
3. CC(=O)CC=N; activation energy 55.8 ± 0.4 kcal/mol, reaction energy -17.6 ± 0.4 kcal/mol
4. C#N.C=C(C)O; activation energy 62.5 ± 0.4 kcal/mol, reaction energy 0.7 ± 0.4 kcal/mol  (retro-[2+2] cycloaddition)
5. [C-]#[N+]C(C)(C)O; activation energy 75.7 ± 0.5 kcal/mol, reaction energy -6.5 ± 0.4 kcal/mol

---

C/C=C(\F)C(O)O
1. C/C=C(\F)C=O.O; activation energy 45.0 ± 0.5 kcal/mol, reaction energy 7.6 ± 0.5 kcal/mol  (loss of water)
2. CC[C@]1(F)O[C@@H]1O; activation energy 66.1 ± 0.5 kcal/mol, reaction energy 6.2 ± 0.5 kcal/mol
3. C=C/C(F)=C/O.O; activation energy 82.5 ± 0.5 kcal/mol, reaction energy 15.1 ± 0.5 kcal/mol  (loss of water)
4. C/C=C\F.O=CO; activation energy 83.2 ± 0.5 kcal/mol, reaction energy 1.5 ± 0.5 kcal/mol  (loss of formic acid)
5. C/C=C(\F)C(=O)O.[H][H]; activation energy 83.8 ± 0.5 kcal/mol, reaction energy 8.4 ± 0.5 kcal/mol  (loss of hydrogen)
6. CC=C=C(O)O.F; activation energy 84.5 ± 0.5 kcal/mol, reaction energy 28.3 ± 0.5 kcal/mol  (loss of hydrogen fluoride)
7. C=CC(F)=C(O)O.[H][H]; activation energy 87.8 ± 0.5 kcal/mol, reaction energy 33.7 ± 0.5 kcal/mol  (loss of hydrogen)

---

C1=CSCPC1.C=C(Br)OCF
1. FCO[C@H](Br)C[C@H]1C=CPCS1; activation energy 36.5 ± 0.8 kcal/mol, reaction energy -29.6 ± 0.8 kcal/mol  (addition)
2. O=C(Br)C[C@H]1SCPC[C@H]1CF; activation energy 70.3 ± 2.2 kcal/mol, reaction energy -49.6 ± 0.8 kcal/mol

---

COC#C[C@@H]1C[C@H](O)C1
1. CO[C][C@H]1O[C@@H]2C[C@H]1C2; activation energy 67.0 ± 0.5 kcal/mol, reaction energy 22.2 ± 0.4 kcal/mol
2. COC#CC(C)CC=O; activation energy 77.1 ± 0.4 kcal/mol, reaction energy -13.2 ± 0.4 kcal/mol

---

C=CC(F)(Cl)C(C)C
1. CC(C)/C(F)=C\CCl; activation energy 46.7 ± 0.6 kcal/mol, reaction energy 0.9 ± 0.6 kcal/mol  ([1,3] shift of a group)
2. CC(C)[C@]1(F)C[C@H]1Cl; activation energy 58.4 ± 0.6 kcal/mol, reaction energy 11.5 ± 0.6 kcal/mol
3. C/C=C(\F)Cl.C=CC; activation energy 65.9 ± 0.6 kcal/mol, reaction energy 28.5 ± 0.6 kcal/mol  (loss of propene)
4. C=CC(Cl)=C(C)C.F; activation energy 66.0 ± 0.6 kcal/mol, reaction energy 10.6 ± 0.6 kcal/mol  (loss of hydrogen fluoride)
5. C=CC(F)C(C)(C)Cl; activation energy 67.7 ± 0.6 kcal/mol, reaction energy -0.1 ± 0.6 kcal/mol
6. C=C=C(Cl)C(C)C.F; activation energy 72.8 ± 0.6 kcal/mol, reaction energy 26.8 ± 0.6 kcal/mol  (loss of hydrogen fluoride)